Calculated relative energies of isomers, kcal/mol (gas phase, electronic energies; best shapes found; ±0.7 kcal/mol)

| isomer | energy |
|---|---|
| N[Si@H]1OC=C[C@H](Cl)O[C@H]1O | 0.0 |
| NC(O)[SiH2]O/C(Cl)=C\C=O | 28.2 |
| N[SiH2]C(O)O/C(Cl)=C\C=O | 38.6 |